Isomers by computed energy, kcal/mol (gas phase, electronic energies; best shapes found; ±0.6 kcal/mol)

C[C@@H]1[C@@H](F)CC[C@@H]1C=O  0
C[C@H]1C(CO)=CC[C@@H]1F  9
OC[C@]12CC[C@H](F)[C@H]1C2  14
C[C@@H]1[C@@H](F)CC[C@@]12CO2  19
[CH2-]/[O+]=C1\CC[C@H](F)[C@H]1C  64

BrC1=CC2COP1N2  0
Br/C=C/C1COP=N1  5
O=CC1CC(Br)=PN1  11
Br[C@@]12C[C@H]3COP1N32  21

CC1=N[C@@H]2CC[C@@H]2C1=O  0
C=CC1=C(O)C(C)=NC1  2
CC1=N[C@@H]2[C@@H](C)[C@@H]2C1=O  2
CC1=N[C@@H]2[C@H](C)[C@@H]2C1=O  4
C=CC1C=C(O)C(C)=N1  7
C=CC1=CN=C(C)C1O  10
C=CC1C=NC(C)=C1O  12

CCN(C)C(N)=O  0
CCN(C)C(=N)O  15
CCN/C(O)=N/C  17

N/C=C/NC(N)=O  0
N=C/C(N)=C(/N)O  8
NC1=CNC1(N)O  39
N[C@@]12CN[C@]1(N)O2  50

CCC#C/C(C=C=S)=N/N  0
CCC#C/C(=C/C=S)N=N  4
CCC#CC1=CC([S-])[NH+]=N1  7

C=C1NC[C@@]2(OC)[C@H]3N1P32  0
C=C1NCC(OC)=C2PN12  5
C=C=NCC(OC)C1=[PH]=N1  15
C=C1NCC(OC)=C2[P-][NH+]12  21
C=C1[NH2+]CC(OC)=C2[P-]N12  47

COCCNC(C)=O  0
CC1(O)COCCN1  5
CC1(CO)NCCO1  8
CC(=O)COCCN  15
OC1CNCCOC1  18
CC1(O)[CH-]OCC[NH2+]1  73

CCC(=S)CC(=O)C(C)NC  0
CC/C(S)=C\C(=O)C(C)NC  1
C/C=C(\S)CC(=O)C(C)NC  3
C/C=C1\C[C@@H]([C@H](C)NC)OS1  17

C=C/C(NC)=C1\CSC1=O  0
C=C/C(NC)=C1/CSC1=O  1
CNC1=CCC12CSC2=O  10
CN=C=CCC1CSC1=O  12
CNC1=CCC1(C=O)C=S  29
C/N=C1\C=C[C@@]12CS[C@H]2O  31
CNC1=CC=C1CSC=O  56